Calculated start, saddle point and product (gas phase, electronic energies; machine-learned potential, ±0.6 kcal/mol)

CC1=CN=C(C)C1C → CC1=C(C)C(C)C=N1 ([1,5] hydrogen shift)

Start (Å)
C 2.0 -0.5 -1.4
C 1.2 -0.3 -0.2
C 1.6 -0.0 1.1
N 0.5 0.2 2.0
C -0.6 0.0 1.3
C -1.9 0.1 1.9
C -0.3 -0.3 -0.1
C -1.0 0.7 -1.1
H 1.7 -1.5 -1.9
H 3.0 -0.5 -1.2
H 1.8 0.3 -2.2
H 2.6 0.1 1.4
H -2.5 -0.8 1.8
H -1.8 0.3 3.0
H -2.5 0.9 1.5
H -0.7 -1.3 -0.4
H -2.1 0.7 -1.0
H -0.6 1.7 -0.8
H -0.8 0.5 -2.1

Saddle point (Å), 31 kcal/mol above the start
C 2.0 -0.3 -1.4
C 1.2 -0.2 -0.2
C 1.6 -0.2 1.2
N 0.6 0.0 2.0
C -0.6 0.2 1.3
C -1.9 0.4 1.9
C -0.3 0.0 -0.1
C -1.2 0.3 -1.2
H 1.5 -0.8 -2.2
H 2.9 -0.7 -1.2
H 2.2 0.8 -1.8
H 2.6 -0.4 1.5
H -2.5 -0.5 1.9
H -1.7 0.6 3.0
H -2.4 1.3 1.5
H 0.2 -1.2 -0.1
H -2.3 0.0 -1.0
H -1.2 1.4 -1.5
H -0.9 -0.3 -2.1

Product (Å), 1 kcal/mol from the start
C 1.9 0.3 -1.1
C 1.0 -0.6 -0.3
C 1.4 -0.7 1.2
N 0.5 -0.3 2.0
C -0.6 0.0 1.2
C -1.9 0.5 1.9
C -0.4 -0.1 -0.1
C -1.3 0.1 -1.3
H 1.6 0.3 -2.1
H 3.0 -0.1 -1.1
H 1.9 1.3 -0.7
H 2.4 -1.0 1.6
H -2.3 -0.3 2.5
H -1.6 1.4 2.5
H -2.7 0.8 1.1
H 1.1 -1.6 -0.7
H -2.2 0.5 -1.0
H -0.8 0.8 -2.0
H -1.5 -0.8 -1.8

Changing bonds at start, saddle and product (Å; atoms numbered as listed): C7–H16 1.10, 1.32, 2.15; C2–H16 2.15, 1.29, 1.10


CC(=O)N1CCCO1 → C/C(O)=N/CCC=O

Start (Å)
C 0.5 -1.0 -1.1
O 0.5 0.4 -1.1
N 0.4 0.7 0.3
C 1.1 -0.2 1.1
C 1.3 -1.4 0.1
C -0.9 1.1 0.6
C -1.8 1.6 -0.5
O -1.2 1.1 1.8
H 0.9 -1.4 -2.1
H -0.5 -1.4 -1.0
H 0.5 -0.5 1.9
H 2.1 0.2 1.4
H 1.0 -2.4 0.5
H 2.4 -1.5 -0.2
H -2.7 2.0 0.0
H -1.3 2.3 -1.1
H -2.1 0.8 -1.1

Saddle point (Å), 56 kcal/mol above the start
C 0.3 -1.3 -0.8
O 0.5 -0.2 -1.5
N 0.5 1.0 0.2
C 1.2 -0.0 1.0
C 1.4 -1.4 0.2
C -0.8 0.8 0.2
C -1.6 1.9 -0.5
O -1.4 -0.2 0.6
H -0.0 -2.1 -1.4
H -0.7 -1.2 -0.2
H 0.6 -0.2 1.9
H 2.2 0.4 1.3
H 1.3 -2.2 0.9
H 2.4 -1.4 -0.2
H -2.4 2.3 0.2
H -1.0 2.7 -0.8
H -2.2 1.4 -1.3

Product (Å), -21 kcal/mol from the start
C 0.6 -1.6 -1.3
O 0.6 -1.4 -2.4
N 0.4 0.8 0.5
C 1.0 -0.4 0.9
C 1.7 -1.1 -0.3
C -0.9 1.0 0.3
C -1.5 2.2 -0.2
O -1.8 0.0 0.6
H -0.2 -2.2 -0.8
H -1.4 -0.8 0.9
H 0.3 -1.1 1.4
H 1.8 -0.2 1.6
H 2.2 -2.0 0.1
H 2.3 -0.4 -0.8
H -2.2 2.6 0.6
H -0.7 3.0 -0.4
H -2.0 2.0 -1.1

Changing bonds at start, saddle and product (Å; atoms numbered as listed): C1–H10 1.09, 1.24, 3.08; O2–N3 1.41, 2.05, 3.67; O8–H10 3.81, 1.42, 0.96


CC[C@@](O)(NN)[C@@](C)(N)O → CCC(O)(NN)C(C)=N.O (loss of water)

Start (Å)
C -2.3 -0.0 1.5
C -1.4 -0.3 0.2
C -0.0 0.2 0.3
O -0.0 1.6 0.6
N 0.7 -0.5 1.3
N 2.0 0.1 1.6
C 0.7 0.1 -1.1
C 0.6 -1.3 -1.7
N 0.0 1.1 -2.0
O 2.0 0.5 -1.1
H -2.3 1.0 1.7
H -3.3 -0.4 1.3
H -1.9 -0.5 2.4
H -1.4 -1.4 0.1
H -1.9 0.1 -0.6
H -0.1 2.1 -0.2
H 0.1 -0.5 2.1
H 2.5 -0.5 2.1
H 1.8 1.0 2.1
H 1.2 -1.3 -2.6
H 1.1 -2.0 -0.9
H -0.4 -1.6 -1.9
H 0.7 1.4 -2.6
H -0.7 0.6 -2.6
H 2.3 0.5 -0.1

Saddle point (Å), 49 kcal/mol above the start
C -2.2 -0.1 1.6
C -1.5 -0.5 0.3
C -0.1 0.2 0.3
O -0.2 1.6 0.5
N 0.8 -0.4 1.2
N 2.0 0.4 1.5
C 0.5 0.0 -1.2
C 0.4 -1.4 -1.8
N 0.1 1.1 -2.0
O 2.0 0.4 -1.1
H -2.3 0.9 1.8
H -3.2 -0.5 1.6
H -1.7 -0.6 2.5
H -1.3 -1.5 0.2
H -2.0 -0.1 -0.5
H -0.3 2.0 -0.4
H 0.3 -0.5 2.1
H 2.6 -0.2 2.0
H 1.7 1.2 1.9
H 1.0 -1.4 -2.7
H 0.8 -2.1 -1.1
H -0.7 -1.6 -2.0
H 1.5 1.2 -1.7
H -0.1 0.9 -2.9
H 2.3 0.6 -0.2

Product (Å), 3 kcal/mol from the start
C -2.5 -0.3 1.8
C -1.8 -0.5 0.4
C -0.5 0.2 0.3
O -0.7 1.6 0.5
N 0.4 -0.3 1.2
N 1.7 0.3 1.1
C 0.0 0.1 -1.2
C 0.5 -1.3 -1.6
N 0.0 1.1 -1.9
O 3.3 0.4 -1.4
H -2.5 0.7 2.1
H -3.5 -0.7 1.8
H -1.9 -0.9 2.5
H -1.7 -1.5 0.2
H -2.5 -0.0 -0.3
H -0.5 2.1 -0.3
H 0.1 -0.2 2.1
H 2.4 -0.2 1.6
H 1.6 1.3 1.4
H 1.0 -1.2 -2.5
H 1.1 -1.7 -0.8
H -0.4 -1.9 -1.7
H 3.3 1.3 -1.7
H 0.4 0.9 -2.8
H 2.7 0.4 -0.6

Bond lengths, start to saddle to product (Å; atoms in order): C7–O10 1.41, 1.61, 3.32; N9–H23 1.01, 1.46, 3.31; O10–H23 2.21, 1.13, 0.96